Loss of ethylene: 12 computed examples (electronic energies, gas phase; products apart; closed-shell steps only; machine-learned potential)

(reaction energy, barrier; eV)
C#CS/C(=N\O)OCC>>C#CSC(=O)NO.C=C  0.51 ± 0.03  1.86 ± 0.03
CCN/C(O)=C1\CCC1C>>C=C.C[C@@H]1CC[C@H]1C(=N)O  0.21 ± 0.03  2.07 ± 0.03
C=C[SiH](C)S>>C=C.C[SiH]=S  1.16 ± 0.02  2.15 ± 0.02
CCS/C=C(\C)CCO>>C=C.CC(C=S)CCO  1.25 ± 0.03  2.27 ± 0.03
C=CC#CC(O)(CC)N=C>>C=C.C=CC#C/C(O)=N/C  0.82 ± 0.03  2.36 ± 0.03
C=C(CCC)COC>>C=C.C=C(C)COC  1.08 ± 0.01  2.58 ± 0.01
CCNC(=C=O)C(=O)SC>>C=C.CSC(=O)C(=N)C=O  0.89 ± 0.03  2.68 ± 0.03
CC[C@@H]1C=N[C@@H](O)CC1>>C=C.OC1CCC=CN1  1.18 ± 0.03  3.05 ± 0.03
CCSCO>>C=C.OCS  1.12 ± 0.02  3.10 ± 0.02
CCNC1(OC)CC1>>C=C.COC1(N)CC1  0.89 ± 0.02  3.28 ± 0.02
CCC(/C(C)=C\O)=C(\O)SC>>C=C.CSC(O)=C=C(C)CO  2.00 ± 0.03  3.33 ± 0.03
CCC(=O)P(C)C>>C=C.CP(C)C=O  1.44 ± 0.02  3.34 ± 0.02